Computed reactions, easiest found (gas phase, no zero-point energy; relative to separate molecules; closed-shell steps only; from a machine-learned potential)

C=CC=C.C=CCc1ccccn1
- C1=CCC(Cc2ccccn2)CC1: barrier 27 ± 1 kcal/mol, ΔE -44 ± 1 kcal/mol  ([4+2] cycloaddition)
- C=CC(C)C/C=C/c1ccccn1: barrier 36 ± 1 kcal/mol, ΔE -26 ± 1 kcal/mol  (addition)
- C=CC[C@]12CC=CC[C@H]1C=CC=N2: barrier 36 ± 1 kcal/mol, ΔE -9 ± 1 kcal/mol  ([4+2] cycloaddition)

NS/C=C/[C@H](N)[C@H]1CS1
- NS/C=C/C(N)/C=C/S: barrier 60 ± 2 kcal/mol, ΔE +4 ± 1 kcal/mol

CC(C)N/N=C\N=O
- CC(C)/N=N/C=N\O: barrier 2 ± 1 kcal/mol, ΔE -8 ± 1 kcal/mol  ([1,5] hydrogen shift)

C/N=C1/[C@H](OCCl)[C@@]12NO2
- C/N=C1\C(=[NH+]/[O-])C1OCCl: barrier 46 ± 2 kcal/mol, ΔE -10 ± 1 kcal/mol  (ring opening)

Brc1ccccn1.c1c[nH]cn1
- Br[C@]12C=C[C@H](C=N1)[C@H]1N=CN[C@H]12: barrier 36 ± 1 kcal/mol, ΔE +11 ± 1 kcal/mol  ([4+2] cycloaddition)
- BrC1=N[C@H]2C=C[C@@H]1[C@H]1N=CN[C@H]12: barrier 37 ± 1 kcal/mol, ΔE +10 ± 1 kcal/mol  ([4+2] cycloaddition)
- Br[C@]12C=C[C@H](C=N1)[C@@H]1NC=N[C@@H]12: barrier 42 ± 1 kcal/mol, ΔE +15 ± 1 kcal/mol  ([4+2] cycloaddition)
- BrC1=N[C@H]2C=C[C@@H]1[C@@H]1NC=CN12: barrier 47 ± 1 kcal/mol, ΔE +34 ± 1 kcal/mol  ([4+2] cycloaddition)
- BrC1=NCC=CC1c1ncc[nH]1: barrier 54 ± 1 kcal/mol, ΔE +4 ± 1 kcal/mol  (addition)
- Brc1ncccc1C1C=NCN1: barrier 62 ± 1 kcal/mol, ΔE +3 ± 1 kcal/mol  (addition)
- BrC1=CC[C@H]([C@H]2C=NC=N2)C=N1: barrier 64 ± 1 kcal/mol, ΔE +26 ± 1 kcal/mol  (addition)
- Br[C@H]1N=CC=C[C@@H]1[C@@H]1C=NC=N1: barrier 68 ± 1 kcal/mol, ΔE +24 ± 1 kcal/mol  (addition)
- Br[C@H]1C=C[C@H](n2ccnc2)C=N1: barrier 70 ± 1 kcal/mol, ΔE +14 ± 1 kcal/mol  (addition)

CCN1OS1
- CCN=S=O: barrier 20 ± 2 kcal/mol, ΔE -59 ± 1 kcal/mol  (ring opening)
- CC[N+](=O)[S-]: barrier 24 ± 2 kcal/mol, ΔE -28 ± 1 kcal/mol  (ring opening)

FC(F)(F)Oc1ccccn1.[N-]=[N+]=N
- [N-]=[N+]=NC1C=CC=C(OC(F)(F)F)N1: barrier 25 ± 1 kcal/mol, ΔE +12 ± 1 kcal/mol  (addition)
- FC(F)(F)OC1=C[C@H]2NN=N[C@H]2C=N1: barrier 36 ± 1 kcal/mol, ΔE +13 ± 1 kcal/mol  ([3+2] cycloaddition)
- FC(F)(F)OC1=C[C@H]2N=NN[C@H]2C=N1: barrier 39 ± 1 kcal/mol, ΔE +13 ± 1 kcal/mol  ([3+2] cycloaddition)
- FC(F)(F)O[C@]12N=CC=C[C@H]1NN=N2: barrier 41 ± 1 kcal/mol, ΔE +12 ± 1 kcal/mol  ([3+2] cycloaddition)

B.c1ccc(C2CO2)nc1
- B[C@H]1C=CCN=C1[C@H]1CO1: barrier 28 ± 1 kcal/mol, ΔE -4 ± 1 kcal/mol  (addition)
- B[C@H]1C=CCC([C@H]2CO2)=N1: barrier 35 ± 1 kcal/mol, ΔE -3 ± 1 kcal/mol  (addition)